[R]C=N with cyclopentadiene (addition): computed barriers against R (electronic energies, gas phase; relative to separate molecules; closed-shell steps only; lowest routes found; machine-learned potential, ±0.03 eV)

R = methoxy: C1=CCC=C1.COC=N → COCNC1C=CC=C1

| R | barrier (eV) | reaction energy (eV) |
|---|---|---|
| methyl | 1.80 | -0.38 |
| mercapto | 1.83 | -0.34 |
| vinyl | 1.84 | -0.25 |
| carbamoyl | 1.88 | -0.46 |
| isopropenyl | 1.91 | -0.24 |
| methoxy | 2.45 | +0.05 |